Easiest reactions found, calculated (electronic energies, gas phase; products apart; closed-shell steps only; machine-learned potential)

**CSc1ccc(OC(C)=O)cc1**

| product | barrier (kcal/mol) | reaction energy (kcal/mol) |
|---|---|---|
| CSC1=CC(C(C)=O)C(=O)C=C1 | 63 ± 1 | 25 ± 1 |
| C=C=O.CSc1ccc(O)cc1 | 69 ± 1 | 34 ± 1 |
| C=C(O)Oc1ccc(SC)cc1 | 75 ± 1 | 25 ± 1 |

---

**CS(=O)(=O)c1ccc(Cl)cc1**

| product | barrier (kcal/mol) | reaction energy (kcal/mol) |
|---|---|---|
| C=S(=O)(O)c1ccc(Cl)cc1 | 65 ± 1 | 48 ± 1 |

---

**O=Cc1ccc(O)cc1**

| product | barrier (kcal/mol) | reaction energy (kcal/mol) |
|---|---|---|
| O=CC1=CCC(=O)C=C1 | 72 ± 1 | 19 ± 1 |

---

**CS(=O)(=O)c1ccc(C=[N+]=[N-])cc1**

| product | barrier (kcal/mol) | reaction energy (kcal/mol) |
|---|---|---|
| CS(=O)(=O)C1=CC2N=NC=C2C=C1 | 37 ± 1 | 22 ± 1 |

---

**O=C(O)Cc1ccc(O)cc1**

| product | barrier (kcal/mol) | reaction energy (kcal/mol) |
|---|---|---|
| C=C1C=CC(O)=CC1.O=C=O | 56 ± 1 | 25 ± 1 |
| O=C(O)CC1=CCC(=O)C=C1 | 73 ± 1 | 18 ± 1 |
| Cc1ccc(O)cc1.O=C=O | 74 ± 1 | -6 ± 1 |

---

**O=[N+]([O-])Nc1ccc(CO)cc1**

| product | barrier (kcal/mol) | reaction energy (kcal/mol) |
|---|---|---|
| [O-]/[N+](O)=N\c1ccc(CO)cc1 | 36 ± 1 | 7 ± 1 |
| N=C1C=CC(CO)=CC1ON=O | 46 ± 1 | 13 ± 1 |
| N=[N+]([O-])Oc1ccc(CO)cc1 | 63 ± 1 | 14 ± 1 |

---

**[N-]=[N+]=NC(=O)c1ccc(O)cc1**

| product | barrier (kcal/mol) | reaction energy (kcal/mol) |
|---|---|---|
| Oc1ccc(-c2nnno2)cc1 | 19 ± 1 | 14 ± 1 |
| N#N.O=C=Nc1ccc(O)cc1 | 32 ± 1 | -50 ± 1 |
| [N-]=[N+]=NC1C=C(O)C=CC1=C=O | 58 ± 1 | 50 ± 1 |
| O=c1nn[nH]c2cc(O)ccc12 | 79 ± 1 | 0 ± 1 |

---

**CSc1ccc(S)cc1**

| product | barrier (kcal/mol) | reaction energy (kcal/mol) |
|---|---|---|
| CSC1=CCC(=S)C=C1 | 65 ± 1 | 23 ± 1 |
| S[C@@H]1C=C[C@]2(C=C1)CS2 | 89 ± 1 | 26 ± 1 |

---

**CS(=O)(=O)c1ccc(C2CO2)cc1**

| product | barrier (kcal/mol) | reaction energy (kcal/mol) |
|---|---|---|
| CS(=O)(=O)c1ccc(CC=O)cc1 | 54 ± 2 | -21 ± 1 |
| CC(=O)c1ccc(S(C)(=O)=O)cc1 | 65 ± 2 | -28 ± 1 |
| C=S(=O)(O)c1ccc(C2CO2)cc1 | 65 ± 1 | 48 ± 1 |

---

**COc1ccc(B(O)O)cc1**

| product | barrier (kcal/mol) | reaction energy (kcal/mol) |
|---|---|---|
| COC1=CCC2(C=C1)OB2O | 82 ± 1 | 63 ± 1 |
| CO[C@]12C=C[C@]3(B(O)O)[C@H]1[C@H]23 | 107 ± 1 | 78 ± 1 |

---

**NC(=O)c1ccc(Cl)cc1**

| product | barrier (kcal/mol) | reaction energy (kcal/mol) |
|---|---|---|
| N=C(O)c1ccc(Cl)cc1 | 45 ± 1 | 11 ± 1 |
| Clc1ccccc1.N=C=O | 81 ± 1 | 17 ± 1 |
| NC1(Cl)C=CC(=C=O)C=C1 | 120 ± 1 | 47 ± 1 |

---

**NC(=O)c1ccc(-c2ccco2)cc1**

| product | barrier (kcal/mol) | reaction energy (kcal/mol) |
|---|---|---|
| N=C=O.c1ccc(-c2ccco2)cc1 | 80 ± 1 | 18 ± 1 |